Loss of methanethiol, calculated (gas phase, no zero-point energy; products apart; closed-shell steps only; ±0.7 kcal/mol)

(reaction energy; kcal/mol)
CSC(F)(CO)C(C)(C)Br → CC(C)(Br)/C(F)=C/O.CS: 18.4
CN[C@](O)(SC)[C@@H](C)O[SiH3] → C/N=C(\O)C(C)O[SiH3].CS: 12.1
CSC1(C)OCN(C)S1 → C=C1OCN(C)S1.CS: 28.1
CS[C@H](C)[C@](N)(C=N)O[SiH3] → C=CC(N)(C=N)O[SiH3].CS: 24.7
CO[C@H](C)[C@](O)(SC)SS → COC(C)C(=O)SS.CS: 5.5
CSC(F)(CO)C(C)(C)Br → CC(C)(Br)/C(F)=C\O.CS: 24.1
CS[C@H](C)[C@@H]1NCCO1 → C=CC1NCCO1.CS: 26.0
CSC(=O)C(=S)CO → CS.O=C1OCC1=S: 25.8
CN[C@](O)(SC)[C@@H](C)O[SiH3] → C/N=C(/O)C(C)O[SiH3].CS: 12.0
CN[C@](O)(SC)[C@@H](C)O[SiH3] → CNC(=O)C(C)O[SiH3].CS: -6.2